Calculated relative energies of isomers, kJ/mol (gas phase, electronic energies; best shapes found; from a machine-learned potential)

CC1(C)NCCC1C=O  0
CC1(C)NCC=C1CO  40 ± 3
CC(C)=NC/C=C/CO  90 ± 3
C=NC(C)(C)C(=C)CO  117 ± 3
CC1(C)[NH2+]C=C[C-]1CO  224 ± 3

N#CCC=C=N  0
N#CCC#CN  51 ± 2
N#C/C=C\[C]N  97 ± 2
N=C=C1CC1=N  178 ± 2
NC#CC1C=N1  223 ± 2

CC/C(O)=C(\SC)C(=O)Cl  0
CCC(=O)C(SC)C(=O)Cl  8 ± 3
CCC(=O)/C(SC)=C(\O)Cl  26 ± 3

CC(=O)/N=C/CCC(C)Cl  0
C/C(O)=N\C=C\CC(C)Cl  19 ± 3
C[C@H](Cl)CC[C@@H]1CC(O)=N1  48 ± 3
C/C(O)=N\[C@H]1C[C@H]1[C@@H](C)Cl  54 ± 3
C=C(O)/N=C/CCC(C)Cl  61 ± 3
C=C(O)N/C=C\CC(C)Cl  73 ± 3
CC(Cl)CCCN1CC1=O  128 ± 3

C/C=C1\C(C)=NCC1O  0
CCC1=C(C)N=CC1O  12 ± 3
C/C=C(C=O)\C(C)=N/C  37 ± 3
CC[C@]12O[C@H]1CN=C2C  47 ± 3

O=CCC1CCC1  0
OCC=C1CCC1  51 ± 1
C1CC(C2CO2)C1  89 ± 1